Calculated reactions (gas phase, no zero-point energy; relative to separate molecules; machine-learned potential, ±0.03 eV)

Reactions of FB(F)F.N#C/C=C\[SiH3]

| product | barrier (eV) |
|---|---|
| FBF.N#C/C=C\[SiH2]F | 1.11 |
| N#C[C@@H](B(F)F)[C@@H](F)[SiH3] | 1.81 |
| N#C[C@@H](F)[C@H]([SiH3])B(F)F | 1.96 |
| F.N#C/C=C\[SiH2]B(F)F | 2.83 |
| F[B-](F)(F)[N+]([SiH3])=C1C=C1 | 3.03 |